[4+2] cycloaddition: 6 computed examples (electronic energies, gas phase; relative to separate molecules; closed-shell steps only; from a machine-learned potential)

(reaction energy, barrier; kJ/mol)
C=CC=C.OCc1ccco1 | OC[C@@]12CC=CC[C@@H]1C=CO2 | -112 ± 2 | 114 ± 2
N#CC=O.c1ccncc1 | N#C[C@@H]1O[C@H]2C=C[C@@H]1N=C2 | +47 ± 3 | 135 ± 3
Clc1ccco1.c1ccncc1 | ClC1=C[C@@H]2[C@H]3C=C[C@H](N=C3)[C@@H]2O1 | +32 ± 4 | 152 ± 4
COC(=O)C=O.Nc1ccccc1 | COC(=O)[C@@H]1O[C@H]2C=C[C@]1(N)C=C2 | +85 ± 4 | 156 ± 4
OCCc1ccco1.c1c[nH]cn1 | OCC[C@@]12OC=C[C@@H]1[C@@H]1N=C[C@H]2N1 | +42 ± 4 | 166 ± 4
C=COC.CS(=O)(=O)C=O | COC1COC=S(C)(=O)O1 | +132 ± 3 | 234 ± 3